Isomers by computed energy, kcal/mol (gas phase, electronic energies; best shapes found; ±0.6 kcal/mol)

CC(=O)C(=O)OCCl < CC(=O)C1(Cl)OCO1 < C=C(O)C1(Cl)OCO1
0.0, 28.5, 39.2

C[Si](C)(Cl)CCF < C[SiH](C)C(Cl)CF < C[SiH](CCl)CCF
0.0, 43.0, 45.4

CN1C/C(=N\O)C(C)(C)C1 < CN1CC(N=O)C(C)(C)C1 < C[NH+]1C/C(=N\[O-])C(C)(C)C1
0.0, 19.1, 48.7

C=C/C(Cc1ccco1)=N/O < O/N=C1\C[C@]23C=C[C@H](C[C@@H]12)O3 < C=C[C@]1(N=O)C[C@@]12CC=CO2
0.0, 24.9, 43.8

O/N=C(/CCl)B(O)O < ON/C(=C/Cl)B(O)O < O=NC(CCl)B(O)O < C=C(N=O)[B-](O)([OH2+])Cl
0.0, 12.1, 18.5, 34.9

CC/C(=N/O)c1cccs1 < CC/C(=[NH+]/[O-])c1cccs1 < CCC(N=O)c1cccs1 < O/N=C1/CCC12C=CCS2 < CC/C(N=O)=C1/CC=CS1 < CC/C(C=C=CC=S)=N/O
0.0, 6.7, 19.7, 29.4, 29.5, 45.7

CNC(C=O)CO < CN=C(CO)CO < C=NC(CO)CO < CN1[C@@H](CO)[C@H]1O < C/[N+](=C/O)[CH-]CO
0.0, 5.9, 7.0, 18.1, 38.3

N=CC1=C(P)S1 < P/C(S)=C1C=N\1 < P=C(S)C1=CN1 < PC(=S)C1=CN1
0.0, 8.7, 25.7, 27.2

NC(=O)/C(CO)=N/O < N/C([O-])=C(/CO)[NH+]=O < N=C(O)/C(CO)=N/O < NC1(O)OC/C1=N\O
0.0, 6.9, 15.7, 32.4

CP(C)C1=NOC(=N)C1 < CP(C)/C(CC#N)=N/O < CP(C)C(CC#N)N=O < CP(C)N(O)[C]CC#N
0.0, 5.7, 21.8, 42.0